Lowest calculated barriers found (gas phase, no zero-point energy; relative to the pair in contact; products in contact; machine-learned potential)

reaction, barrier, reaction energy (eV)
C=[O+]C.O=C(O)CC(=O)Cl >> COCO/C(Cl)=C\C(O)=[OH+]  1.34 ± 0.03  -0.19 ± 0.03
C=[O+]C.O=C(O)CC(=O)Cl >> C=O.C[OH+]C(=O)CC(=O)Cl  1.48 ± 0.03  0.98 ± 0.03
C=[O+]C.O=C(O)CC(=O)Cl >> C=[O+]COC(O)CC(=O)Cl  1.51 ± 0.03  0.61 ± 0.03
C=[O+]C.O=C(O)CC(=O)Cl >> C/[O+]=C(\Cl)CC(=O)O.C=O  2.15 ± 0.03  0.26 ± 0.03
C=[O+]C.O=C(O)CC(=O)Cl >> C=O.COC(=[OH+])CC(=O)Cl  2.28 ± 0.03  -0.22 ± 0.03
C=[O+]C.O=C(O)CC(=O)Cl >> C=O.CCl.O=C(O)CC#[O+]  2.29 ± 0.03  0.66 ± 0.03
CC#[O+].O=C(Cl)Cc1cccs1 >> CC(=O)Cl.[O+]#CCc1cccs1  0.34 ± 0.04  -0.11 ± 0.04
CC#[O+].O=C(Cl)Cc1cccs1 >> C=C(O)/[O+]=C(\Cl)Cc1cccs1  3.87 ± 0.04  1.02 ± 0.04
O=C(Cl)CCl.O=[N+]=O >> N#[O+].O=C(CCl)OCl  1.03 ± 0.02  0.11 ± 0.02
C[C+](C)C.NC(=O)CC(=O)Cl >> CC(C)(C)/[O+]=C(\Cl)CC(N)=O  0.03 ± 0.03  -0.13 ± 0.03
COc1ccc(CC(=O)Cl)cc1.C[S-] >> COc1ccc(/C=C(\[O-])Cl)cc1.CS  0.26 ± 0.04  -0.35 ± 0.04
COc1ccc(CC(=O)Cl)cc1.C[S-] >> CSC.O=C(Cl)Cc1ccc([O-])cc1  0.96 ± 0.04  -0.65 ± 0.04
COc1ccc(CC(=O)Cl)cc1.C[S-] >> COC(/C=C/SC)=C/C=[C-]/CC(=O)Cl  3.65 ± 0.04  3.26 ± 0.04
O=C(Cl)Cc1ccc(Cl)cc1.[BH4-] >> B.O=CCc1ccc(Cl)cc1.[Cl-]  0.34 ± 0.04  -0.19 ± 0.04
O=C(Cl)Cc1ccc(Cl)cc1.[BH4-] >> B.Cc1ccc(Cl)cc1.[C-]#[O+].[Cl-]  1.82 ± 0.04  -0.14 ± 0.04
O=C(Cl)Cc1ccc(Cl)cc1.[BH4-] >> [BH3-]C1C=C(Cl)CC=C1CC(=O)Cl  2.05 ± 0.04  -0.02 ± 0.04
COC(=O)CC(=O)Cl.O=N[O-] >> COC(=O)CC(=O)ON=O.[Cl-]  0.05 ± 0.03  -0.50 ± 0.03
COC(=O)CC(=O)Cl.O=N[O-] >> CO/C([O-])=C/C(=O)Cl.O=NO  0.09 ± 0.03  -0.26 ± 0.03
O=C(Cl)Cc1ccncc1.[C-]#N >> N#CC(=O)Cc1ccncc1.[Cl-]  0.18 ± 0.04  -0.87 ± 0.04
O=C(Cl)Cc1ccncc1.[C-]#N >> N#CC1(CC(=O)Cl)C=C[N-]C=C1  1.13 ± 0.04  0.67 ± 0.04
O=C(Cl)Cc1ccncc1.[C-]#N >> N#CO[C-](Cl)Cc1ccncc1  2.44 ± 0.04  1.65 ± 0.04
O=C(Cl)COC(F)(F)F.[BH4-] >> B.O=CCOC(F)(F)F.[Cl-]  0.25 ± 0.03  -0.25 ± 0.03
O=C(Cl)COC(F)(F)F.[BH4-] >> C=C=O.Cl.[BH3-]OC(F)(F)F  2.55 ± 0.03  -1.47 ± 0.03
O=C(Cl)COC(F)(F)F.[BH4-] >> BOC(=C)Cl.[H][H].[O-]C(F)(F)F  2.91 ± 0.09  -0.82 ± 0.03
C=C[O-].O=C(Cl)CCO >> C=CO.[O-]/C(Cl)=C\CO  0.44 ± 0.03  0.11 ± 0.03
C=C[O-].O=C(Cl)CCO >> CC=O.[O-]/C(Cl)=C\CO  0.66 ± 0.03  -0.21 ± 0.03
C[S-].N#CCCC(=O)Cl >> CS.N#CC/C=C(\[O-])Cl  0.19 ± 0.03  -0.10 ± 0.03
C[S-].N#CCCC(=O)Cl >> C=CC#N.CS.[C-]#[O+].[Cl-]  1.19 ± 0.03  -0.10 ± 0.03
C[S-].N#CCCC(=O)Cl >> CSCCC#N.[C-]#[O+].[Cl-]  1.70 ± 0.03  -0.81 ± 0.03
C[S-].N#CCCC(=O)Cl >> CSCCC(=O)Cl.[C-]#N  1.80 ± 0.03  0.36 ± 0.03
CP(C)CC(=O)Cl.[BH4-] >> B.CP(C)CC=O.[Cl-]  0.49 ± 0.02  -0.03 ± 0.03
CP(C)CC(=O)Cl.[BH4-] >> B.C=C=O.CPC.[Cl-]  1.69 ± 0.02  0.83 ± 0.03